Calculated relative energies of isomers, kcal/mol (gas phase, no zero-point energy; best shapes found; from a machine-learned potential, ±0.6 kcal/mol)

CCC1CSCCO1 < CC[C@H]1OCC[C@@H]1S < CC1COCCSC1 < C=CSCC(O)CC < CC/C=C/SCCO < C=COC(CC)CS < CCC(C)OCC=S
0, 3, 7, 11, 13, 19, 21

NC(=O)C(=O)C(=O)F < N=C(O)C(=O)C(=O)F < O=C1NC(O)(F)C1=O
0, 13, 18

C[C@H]1[C@@H](C)[C@H](O)[C@@H](Cl)[C@@H]1C < CC[C@H](C)[C@@H](C)[C@H](Cl)C=O ≈ C[C@@H]([C@@H](C)C=O)[C@@H](C)CCl
0, 13, 13

COC(Br)C(=O)/C(C=O)=N/N < COC(Br)C(=O)/C(=C/O)N=N < COC(Br)/C(O)=C(/C=O)N=N
0, 8, 14